C=C=CB(O)O with 5 partners: lowest computed barriers found (gas phase, no zero-point energy; relative to separate molecules; ±0.6 kcal/mol)

ozone: C=C1OOOC1B(O)O, barrier 5.9 kcal/mol, ΔE -64.0 kcal/mol
formonitrile oxide: C=C1ON=CC1B(O)O, barrier 12.8 kcal/mol, ΔE -57.7 kcal/mol
methyl azide: C=C1C(B(O)O)N=NN1C, barrier 18.5 kcal/mol, ΔE -40.1 kcal/mol
methylamine: C=C(C=[B-](O)O)[NH2+]C, barrier 23.2 kcal/mol, ΔE 4.0 kcal/mol
ethanol: C=C(CB(O)O)OCC, barrier 43.7 kcal/mol, ΔE -32.3 kcal/mol